Lowest calculated barriers found (gas phase, no zero-point energy; products apart; closed-shell steps only)

From CNC(C)(C)SC1=CC1=N

| product | barrier (kJ/mol) | reaction energy (kJ/mol) |
|---|---|---|
| CN=C(C)C.N=C1CC1=S | 161 ± 3 | 121 ± 3 |

From C=C(F)O/C=C(\O)CC

| product | barrier (kJ/mol) | reaction energy (kJ/mol) |
|---|---|---|
| C=CF.CCC(=O)C=O | 296 ± 3 | 30 ± 3 |
| C#CO/C=C(\O)CC.F | 329 ± 3 | 173 ± 3 |
| C=C(F)OC=C=CC.O | 383 ± 3 | 139 ± 3 |
| C=C(F)OC=C=O.CC | 416 ± 3 | 137 ± 3 |

From C=C([SiH3])SC

| product | barrier (kJ/mol) | reaction energy (kJ/mol) |
|---|---|---|
| CSC(C)=[SiH2] | 273 ± 1 | 67 ± 1 |
| C=C[SiH2]SC | 299 ± 2 | -90 ± 2 |
| C=C[SiH3].C=S | 304 ± 2 | 119 ± 2 |
| C=C=[SiH2].CS | 326 ± 1 | 216 ± 2 |
| CSC1=C[SiH2]1.[H][H] | 383 ± 2 | 181 ± 1 |

From C=C/C=C/OC=N

| product | barrier (kJ/mol) | reaction energy (kJ/mol) |
|---|---|---|
| N=COC1C=CC1 | 170 ± 2 | 43 ± 2 |
| C#N.C=CCC=O | 179 ± 2 | 29 ± 2 |
| C=CC(C=N)C=O | 277 ± 2 | -3 ± 2 |

From CCCC(C)(F)OCCl

| product | barrier (kJ/mol) | reaction energy (kJ/mol) |
|---|---|---|
| C=C(CCC)OCCl.F | 224 ± 3 | 96 ± 3 |
| C=C(F)CCC.C=O.Cl | 254 ± 3 | 167 ± 3 |
| CC/C=C(\C)F.OCCl | 311 ± 3 | 103 ± 3 |
| CCCC(C)F.O=CCl | 402 ± 9 | 42 ± 3 |

From OC(Cl)CCCl

| product | barrier (kJ/mol) | reaction energy (kJ/mol) |
|---|---|---|
| Cl.O=CCCCl | 150 ± 2 | 51 ± 2 |
| Cl.O/C=C/CCl | 195 ± 2 | 84 ± 2 |
| Cl.O/C=C\CCl | 205 ± 2 | 82 ± 2 |
| C=CC(O)Cl.Cl | 269 ± 2 | 88 ± 2 |
| Cl/C=C\CCl.O | 321 ± 2 | 78 ± 2 |
| OC(CCl)CCl | 331 ± 2 | 9 ± 2 |
| Cl/C=C/CCl.O | 332 ± 2 | 79 ± 2 |
| CCCl.O=CCl | 393 ± 2 | 51 ± 2 |